Addition, calculated (gas phase, no zero-point energy; relative to the pair in contact; closed-shell steps only; ±0.5 kcal/mol)

(barrier; kcal/mol)
O=C=O.[C-]#N>>N#CC(=O)[O-]  1
CC(=O)[O-].O=C=O>>CC(=O)OC(=O)[O-]  1
O=C=O.[N-]=[N+]=[N-]>>[N-]=[N+]=NC(=O)[O-]  1
O=C=O.O=P([O-])(O)O>>O=C([O-])OP(=O)(O)O  3
O=C=O.[BH4-]>>[BH3-]OC=O  18
O=C=O.O=P([O-])(O)O>>O=C(O)OP(=O)([O-])O  42
C=[O+]C.O=C=O>>C=[O+]COC=O  55
CC#[O+].O=C=O>>O=C(O)CC#[O+]  60
C=[O+]C.O=C=O>>C/[O+]=C\OC=O  69
C=[O+]C.O=C=O>>C/[O+]=C/C(=O)O  73
C=[O+]C.O=C=O>>C=[O+]CC(=O)O  79